Computed reactions and their energies (gas phase, electronic energies; relative to separate molecules; ±4 kJ/mol)

F/[C:2](=C\[OH:1])CP.O[C:3]1=[CH:4]CNO1 → O[C@:3]1([C@@:2](F)(C=[O:1])CP)ONC[CH2:4]1 (addition): broken O1–H5; formed C2–C3, H5–C4; ΔE = -163 kJ/mol